Isomers by computed energy, eV (electronic energies, gas phase; best shapes found; machine-learned potential, ±0.02 eV)

CC1=C(C)SC(C)C1  0.00
CC1=C(C)SCCC1  0.10
C=C1S[C@@H](C)C[C@@H]1C  0.14
C=C1SCCCC1C  0.22
C=CCC(C)C(C)=S  0.93
C=CCS/C(C)=C\C  1.12
C=CCS/C(C)=C/C  1.12